[R]CP(=O)(O)O ([1,3] hydrogen shift): calculated barriers against R (gas phase, electronic energies; lowest routes found; machine-learned potential, ±0.02 eV)

R = tert-butyl: CC(C)(C)CP(=O)(O)O → CC(C)(C)CP(=O)([O-])[OH2+]

| R | barrier (eV) | reaction energy (eV) |
|---|---|---|
| tert-butyl | 1.87 | 1.35 |
| methoxy | 1.90 | 1.30 |
| silyl | 1.92 | 1.38 |
| chloromethyl | 1.92 | 1.36 |
| isopropyl | 1.93 | 1.38 |
| fluoro | 1.93 | 1.36 |
| chloro | 1.97 | 1.39 |
| bromo | 1.97 | 1.40 |
| cyanomethyl | 1.97 | 1.28 |
| dimethylphosphino | 1.98 | 1.37 |
| hydroxy | 1.99 | 1.32 |
| ethynyl | 1.99 | 1.39 |
| trifluoromethyl | 2.01 | 1.36 |
| cyano | 2.04 | 1.38 |
| trifluoromethoxy | 2.05 | 1.38 |
| methylthio | 2.07 | 1.39 |